Halogen transfer, calculated (electronic energies, gas phase; relative to the pair in contact; products in contact; closed-shell steps only)

(reaction energy, barrier; kcal/mol)
O=C(Cl)CCCl.O=[N+]=O>>O=[N+]([O-])Cl.[O+]#CCCCl  +8 ± 1  12 ± 1
CC#[O+].O=C(Cl)CCCl>>CC(=O)Cl.[O+]#CCCCl  +1 ± 1  9 ± 1
CC#[O+].C[Si](C)(C)CC(=O)Cl>>CC(=O)Cl.C[Si](C)(C)CC#[O+]  -10 ± 1  8 ± 1
O=C(Cl)CO.O=[N+]=O>>O=[N+]([O-])Cl.[O+]#CCO  +10 ± 1  12 ± 1
O=C(Cl)Cc1ccco1.[Br-]>>ClBr.O=[C-]Cc1ccco1  +57 ± 2  59 ± 2
CC#[O+].O=C(Cl)CC1CO1>>CC(=O)Cl.[O+]#CCC1CO1  +6 ± 1  14 ± 1
CC#[O+].O=C(Cl)CB(O)O>>CC(=O)Cl.[O+]#CCB(O)O  -7 ± 1  7 ± 1
O=C(Cl)C[SiH3].O=[N+]=O>>O=[N+]([O-])Cl.[O+]#CC[SiH3]  -7 ± 1  4 ± 1
CC(=O)CCC(=O)Cl.O=[N+]=O>>CC(=O)CCC#[O+].O=NOCl  +13 ± 1  16 ± 1
CC#[O+].O=C(Cl)CCO>>CC(=O)Cl.[O+]#CCCO  -2 ± 1  8 ± 1